Calculated reaction path (gas phase, no zero-point energy; ±0.03 eV)

NC1NCC=C1SC=S → N[C@H]1NC[C@@H](C=S)C1=S ([1,3] shift of a group)

Start (Å)
N -0.53 1.13 -1.66
C 0.58 0.55 -0.94
N 1.11 1.53 0.02
C 1.38 0.81 1.28
C 0.62 -0.48 1.17
C 0.16 -0.62 -0.08
S -0.75 -1.98 -0.73
C -2.17 -1.97 0.27
S -3.36 -3.06 0.15
H -0.19 1.74 -2.40
H -1.07 0.40 -2.11
H 1.39 0.23 -1.61
H 0.34 2.16 0.18
H 1.09 1.41 2.14
H 2.45 0.60 1.38
H 0.52 -1.20 1.96
H -2.18 -1.15 0.99

Saddle point (Å), 2.01 eV above the start
N 0.01 1.18 -2.07
C 0.73 0.56 -0.99
N 0.64 1.39 0.23
C 0.70 0.49 1.39
C 0.19 -0.85 0.89
C 0.14 -0.75 -0.52
S -1.13 -1.66 -1.14
C -1.62 -1.35 0.78
S -2.17 -2.51 1.81
H 0.61 1.74 -2.66
H -0.46 0.50 -2.64
H 1.79 0.40 -1.22
H -0.26 1.84 0.18
H 0.10 0.88 2.21
H 1.73 0.39 1.74
H 0.49 -1.77 1.37
H -2.07 -0.38 0.65

Product (Å), -0.01 eV from the start
N -0.11 1.18 -2.11
C 0.57 0.52 -1.03
N 0.55 1.32 0.18
C 0.73 0.36 1.27
C -0.03 -0.93 0.86
C -0.07 -0.81 -0.66
S -0.72 -1.87 -1.69
C -1.42 -0.94 1.40
S -2.11 -2.17 2.18
H 0.49 1.86 -2.55
H -0.38 0.49 -2.81
H 1.63 0.29 -1.25
H -0.37 1.75 0.23
H 0.37 0.78 2.21
H 1.79 0.14 1.38
H 0.47 -1.85 1.16
H -1.98 -0.02 1.23

Bond lengths, start to saddle to product (Å; atoms in order): S7–C8 1.74, 2.00, 3.30; C5–C8 3.28, 1.88, 1.50